Computed reactions, easiest found (gas phase, no zero-point energy; products apart; closed-shell steps only; from a machine-learned potential)

# C[C@H]1O[C@@H](O)C=CC1=N

| product | barrier (kcal/mol) | reaction energy (kcal/mol) |
|---|---|---|
| CC(O)C(=N)/C=C\C=O | 48.5 ± 0.6 | 8.7 ± 0.6 |
| CC=O.N=C=C/C=C/O | 60.7 ± 0.6 | 38.2 ± 0.6 |
| CC1OC(O)=CC=C1N | 72.3 ± 0.6 | -2.8 ± 0.6 |
| C[C@H]1O[C@H]2O[C@H]2CC1=N | 73.5 ± 0.7 | 15.8 ± 0.6 |
| C=CC(=N)C(C)OC=O | 84.3 ± 0.6 | -1.8 ± 0.6 |

# CSN(O)C=O

| product | barrier (kcal/mol) | reaction energy (kcal/mol) |
|---|---|---|
| C=S.O/C=N/O | 47.5 ± 0.4 | 24.3 ± 0.4 |
| CS.O=CN=O | 61.5 ± 0.4 | 35.4 ± 2.0 |

# Cl/C=C1/CNCO1

| product | barrier (kcal/mol) | reaction energy (kcal/mol) |
|---|---|---|
| C=NC/C(O)=C/Cl | 45.1 ± 0.5 | 5.8 ± 0.5 |
| C=NCC(=O)CCl | 48.6 ± 0.5 | -0.4 ± 0.5 |
| OCNC=C=CCl | 100.3 ± 0.5 | 20.8 ± 0.5 |
| Cl/C=C1/CN=CO1.[H][H] | 100.7 ± 0.5 | 22.1 ± 0.5 |

# C=C1C[C@H](CN=N)[C@@]1(C)F

| product | barrier (kcal/mol) | reaction energy (kcal/mol) |
|---|---|---|
| C=C1C[C@H](/C=N/N)[C@@]1(C)F | 65.1 ± 0.7 | -6.2 ± 0.7 |
| C#CC[C@H](CN=N)[C@@H](C)F | 110.2 ± 0.7 | 11.1 ± 0.7 |